Computed reactions, easiest found (electronic energies, gas phase; reactants and products apart; closed-shell steps only)

product, barrier, reaction energy (kcal/mol)

C=CC(O)N(C#N)CF
C=CC=O.N=C=NCF	35.4 ± 0.6	+14.1 ± 0.6
O/C=C\CN=C=NCF	36.2 ± 0.6	+4.6 ± 0.6  ([3,3] sigmatropic shift)
C/C=C/O.N#C/N=C/F	47.0 ± 0.6	+14.0 ± 0.6
C=CC=O.N#CNCF	47.3 ± 0.6	+9.2 ± 0.6
C/C=C/O.N#C/N=C\F	52.8 ± 0.6	+13.8 ± 0.6
C=C=CO.N=C=NCF	62.1 ± 0.6	+38.8 ± 0.6
C[C@@H]1O[C@@H]1N(C#N)CF	72.2 ± 0.6	+9.1 ± 0.6
C#N.C=C/C(O)=N/CF	73.5 ± 2.1	+2.3 ± 0.6  (loss of hydrogen cyanide)

---

OC1(CS)C(=S)CC=C1F
C=S.OC1=C(S)CC=C1F	33.8 ± 0.7	+27.3 ± 0.7
C=S.OC1=C(F)CCC1=S	37.5 ± 0.7	+15.5 ± 0.7
CS.OC1=C(F)C=CC1=S	55.9 ± 0.7	+22.3 ± 0.7  (loss of methanethiol)
FC1=CCC(=S)/C1=C/S.O	72.7 ± 0.7	+4.7 ± 0.7  (loss of water)
O=C(CS)C(=S)C/C=C/F	92.9 ± 0.7	+9.9 ± 0.7

---

NN=C=CSCO
C=O.N/N=C\C=S	37.5 ± 0.5	+6.1 ± 0.5  (loss of formaldehyde)
C#CNN.OC=S	51.8 ± 0.5	+24.9 ± 0.5
C=O.NN=C=CS	54.8 ± 0.5	+21.0 ± 0.5  (loss of formaldehyde)

---

C=CCC(C)(C)N(C)C
C=C(C)N(C)C.C=CC	60.3 ± 0.7	+16.4 ± 0.6  (loss of propene)
C=CCC(=C)C.CNC	66.3 ± 0.6	+17.9 ± 0.6  (loss of dimethylamine)
CN(C)C(C)(C)C1CC1	76.9 ± 2.1	+6.2 ± 0.6
CC1CN(C)C(C)(C)C1	91.8 ± 0.7	-22.9 ± 0.6
C.C=C/C=C(\C)N(C)C	93.1 ± 0.7	+9.9 ± 0.6  (loss of methane)

---

CO[C@@]12SCN1[C@]2(C)F
C=NC(C)(F)C(=S)OC	6.7 ± 0.6	-26.2 ± 0.6
C=S.COC1=NC1(C)F	47.4 ± 0.6	+22.1 ± 0.7  (retro-[2+2] cycloaddition)
COC1=NCSC1(C)F	48.6 ± 2.1	-43.4 ± 0.6
C=C(F)C1(OC)NCS1	64.7 ± 0.7	-9.5 ± 0.6

---

C#CC1(F)CN1.OCC1=NOO1
C=C(OCC1=NOO1)C1(F)CN1	49.4 ± 0.9	-36.4 ± 0.9  (addition)